Computed reactant, transition state and product (gas phase, electronic energies; machine-learned potential, ±0.7 kcal/mol)

CC(C)(C)SC(=O)C#CN → CC(C)(C)SC(O)=C=C=N ([1,5] hydrogen shift)

Reactant (Å):
C 1.4 1.2 1.4
C -0.1 0.8 1.2
C -0.5 -0.3 2.1
C -1.0 2.1 1.5
S -0.5 0.5 -0.6
C 0.5 -1.0 -0.9
O 1.3 -1.5 -0.2
C 0.3 -1.4 -2.3
C 0.1 -1.8 -3.4
N -0.1 -2.2 -4.7
H 2.0 0.3 1.2
H 1.5 1.5 2.4
H 1.6 2.0 0.7
H -0.4 -0.0 3.1
H 0.1 -1.2 1.9
H -1.6 -0.6 1.9
H -0.8 2.4 2.5
H -0.7 2.9 0.8
H -2.0 1.8 1.3
H 0.2 -3.1 -4.9
H -0.9 -1.9 -5.1

Transition state (Å), 47.1 kcal/mol above it:
C 1.4 0.8 1.0
C -0.1 0.8 1.0
C -0.7 -0.5 1.5
C -0.6 2.0 1.8
S -0.7 1.1 -0.7
C -0.2 -0.2 -1.7
O 0.6 -1.1 -1.3
C -0.6 -0.2 -3.1
C -0.4 -1.4 -3.5
N 0.3 -2.5 -3.3
H 1.8 -0.0 0.4
H 1.8 0.7 2.0
H 1.8 1.8 0.6
H -0.3 -0.6 2.6
H -0.3 -1.3 1.0
H -1.7 -0.5 1.5
H -0.3 1.9 2.8
H -0.2 2.9 1.4
H -1.7 2.0 1.7
H 0.6 -2.0 -2.2
H -0.2 -3.3 -3.5

Product (Å), at 14.2 kcal/mol:
C 1.5 1.1 1.2
C -0.0 0.8 1.0
C -0.5 -0.4 1.8
C -0.9 2.0 1.3
S -0.3 0.6 -0.8
C 0.4 -0.9 -1.3
O 1.4 -1.4 -0.5
C 0.0 -1.5 -2.5
C -0.6 -1.7 -3.6
N -1.0 -2.1 -4.7
H 2.1 0.3 1.0
H 1.6 1.3 2.3
H 1.8 2.0 0.7
H -0.4 -0.2 2.8
H 0.1 -1.3 1.5
H -1.5 -0.7 1.5
H -0.7 2.2 2.4
H -0.6 2.8 0.7
H -1.9 1.8 1.1
H 1.7 -2.2 -1.0
H -1.8 -1.6 -5.0

Bond lengths, start to saddle to product (Å; atoms in order): N10-H20 1.01, 1.30, 4.60; O7-H20 5.12, 1.27, 0.96


C=CON/C(N)=C(/N)C=N → N=CC(N)(CC=O)C(=N)N ([3,3] sigmatropic shift)

Reactant (Å):
C 2.4 -1.2 -0.2
C 1.6 -2.2 0.1
O 0.4 -2.2 0.8
N 0.1 -0.8 1.2
C -0.8 -0.2 0.2
N -1.8 -1.0 -0.3
C -0.7 1.1 -0.1
N -1.7 1.6 -1.0
C 0.3 1.9 0.5
N 0.4 3.2 0.4
H 2.3 -0.2 0.1
H 3.3 -1.5 -0.7
H 1.7 -3.3 -0.2
H -0.4 -1.0 2.0
H -1.8 -2.0 -0.0
H -2.7 -0.7 -0.3
H -2.0 1.0 -1.6
H -1.3 2.4 -1.5
H 1.1 1.4 1.1
H -0.4 3.6 -0.1

Transition state (Å), 9.7 kcal/mol above it:
C 2.1 -0.7 -0.4
C 1.3 -1.8 -0.1
O 0.8 -2.1 1.0
N -0.2 -0.7 1.7
C -0.9 -0.3 0.6
N -1.9 -1.1 -0.0
C -0.5 0.9 -0.0
N -1.2 1.2 -1.2
C 0.4 1.8 0.6
N 0.7 3.0 0.2
H 2.4 -0.0 0.4
H 2.5 -0.5 -1.4
H 1.1 -2.5 -0.9
H -0.7 -1.4 2.2
H -2.0 -2.0 0.5
H -2.8 -0.7 -0.2
H -1.5 0.4 -1.7
H -0.7 1.9 -1.7
H 0.8 1.4 1.5
H 0.2 3.2 -0.7

Product (Å), at -57.8 kcal/mol:
C 1.5 -0.5 0.1
C 1.4 -1.9 -0.4
O 2.1 -2.3 -1.3
N -0.6 -0.7 2.0
C -0.9 -0.3 0.8
N -2.2 -0.2 0.3
C 0.2 0.3 -0.1
N -0.3 0.3 -1.5
C 0.4 1.7 0.4
N 0.1 2.8 -0.2
H 1.7 -0.5 1.2
H 2.3 0.0 -0.4
H 0.6 -2.5 0.1
H -1.4 -1.0 2.5
H -3.0 -0.3 0.9
H -2.3 0.4 -0.5
H -0.5 -0.6 -1.8
H 0.4 0.7 -2.1
H 0.9 1.8 1.4
H -0.4 2.6 -1.1

Changing bonds at start, saddle and product (Å; atoms numbered as listed): O3-N4 1.44, 1.77, 4.48; C1-C7 3.90, 3.09, 1.54


OC(=S)OC1=NCC(F)OC1 → O=C1COC(F)CN1.O=C=S

Reactant (Å):
O -2.4 -1.2 1.2
C -1.4 -2.0 1.6
S -1.5 -3.2 2.6
O -0.2 -1.6 1.0
C 0.0 -0.6 0.2
N -0.8 0.2 -0.2
C -0.4 1.3 -1.0
C 1.0 1.6 -1.0
F 1.4 2.2 0.1
O 1.8 0.4 -1.2
C 1.5 -0.5 -0.1
H -2.1 -0.5 0.6
H -0.8 1.1 -2.0
H -1.0 2.2 -0.7
H 1.3 2.2 -1.9
H 1.8 -1.5 -0.5
H 2.1 -0.3 0.8

Transition state (Å), 4.2 kcal/mol above it:
O -2.4 -1.1 1.2
C -1.5 -1.9 1.6
S -1.6 -3.2 2.6
O -0.1 -1.7 1.1
C 0.1 -0.7 0.3
N -0.8 0.1 -0.1
C -0.5 1.3 -1.0
C 1.0 1.6 -1.0
F 1.3 2.2 0.2
O 1.7 0.4 -1.2
C 1.5 -0.5 -0.1
H -1.8 -0.3 0.4
H -0.9 1.1 -2.0
H -1.0 2.2 -0.6
H 1.2 2.2 -1.8
H 1.9 -1.5 -0.5
H 2.1 -0.2 0.7

Product (Å), at -30.3 kcal/mol:
O -2.9 -1.3 1.5
C -2.6 -2.2 2.1
S -2.2 -3.4 2.9
O 0.2 -1.7 1.0
C 0.4 -0.7 0.2
N -0.6 0.1 -0.1
C -0.4 1.3 -1.0
C 1.0 1.6 -1.1
F 1.4 2.2 0.1
O 1.8 0.5 -1.3
C 1.8 -0.5 -0.3
H -1.5 -0.1 0.2
H -0.8 1.0 -2.0
H -1.0 2.1 -0.6
H 1.2 2.3 -1.9
H 2.2 -1.4 -0.7
H 2.4 -0.1 0.6

Changing bonds at start, saddle and product (Å; atoms numbered as listed): O1-H12 1.00, 1.23, 2.22; C2-O4 1.39, 1.49, 3.02; N6-H12 1.64, 1.23, 1.01